Easiest reactions found, calculated (gas phase, no zero-point energy; products apart; from a machine-learned potential, ±3 kJ/mol)

product, barrier, reaction energy (kJ/mol)

**C=N[C@](S)(OCC)[C@]1(N)CO1**
C=NC(=S)C1(N)CO1.CCO	145	49  (loss of ethanol)
C=NC(S)(OCC)C(=N)CO	148	-49
C/N=C(\S)C1(N)CO1.CC=O	190	-2  (loss of acetaldehyde)
C/N=C(/S)C1(N)CO1.CC=O	192	18  (loss of acetaldehyde)
CCO[C@@]1(S)NCN[C@]12CO2	240	-25
C=C.C=N[C@@](O)(S)[C@]1(N)CO1	291	61  (loss of ethylene)